Calculated barriers (gas phase, no zero-point energy; relative to separate molecules; closed-shell steps only; from a machine-learned potential)

**CCC(=C=N)/C(Cl)=C/ON**
  CC/C(C#N)=C(\Cl)CON   Ea = 39.3 ± 0.7 kcal/mol  ([1,5] hydrogen shift)
  C=C.N=C=C=C(Cl)CON   Ea = 70.5 ± 0.7 kcal/mol  (loss of ethylene)
  CCC(=C=N)C(Cl)=C=O.N   Ea = 71.2 ± 0.7 kcal/mol  (loss of ammonia)

* * *

**FC1CCC12CC2**
  C1=CC2(C1)CC2.F   Ea = 63.6 ± 0.5 kcal/mol  (loss of hydrogen fluoride)
  C=C1CC1.C=CF   Ea = 74.1 ± 2.1 kcal/mol  (retro-[2+2] cycloaddition)
  FCCC1=CCC1   Ea = 77.1 ± 0.5 kcal/mol
  FC1CC2(CC2)C1   Ea = 92.5 ± 0.5 kcal/mol
  CCC(F)C1=CC1   Ea = 112.6 ± 0.5 kcal/mol

* * *

**C[C@H]1CN(C)[C@H](O)C(O)=N1**
  CNCC(C)/N=C(/O)C=O   Ea = 37.7 ± 0.7 kcal/mol
  O.[C-]#[N+]C(C)CN(C)C=O   Ea = 73.8 ± 0.7 kcal/mol  (loss of water)

* * *

**CCOC(OC)(OC)C(C)O**
  CCOC.COC(=O)C(C)O   Ea = 74.0 ± 0.5 kcal/mol
  C=CC(OC)(OC)OCC.O   Ea = 77.0 ± 0.5 kcal/mol  (loss of water)
  CCCO[C@](O)(OC)[C@H](C)O   Ea = 100.0 ± 0.4 kcal/mol

* * *

**C1B2NNC12.Clc1nnn[nH]1**
  C1B2NNC12.Clc1nn[nH]n1   Ea = 8.9 ± 0.8 kcal/mol  (hydrogen shift, carried by another molecule)

* * *

**N[C@H]1O[C@H]1[C@H](Cl)CF**
  N=C[C@@H](O)[C@H](Cl)CF   Ea = 33.4 ± 0.6 kcal/mol
  NC(=O)CC(Cl)CF   Ea = 66.1 ± 2.1 kcal/mol

* * *

**C=N/C(S)=N/C(=C)ONC**
  C=NC(=S)/N=C(\C)ONC   Ea = 15.9 ± 0.7 kcal/mol  ([1,5] hydrogen shift)
  C=N.C=N/C(S)=N/C(C)=O   Ea = 24.4 ± 0.7 kcal/mol
  C=[NH+]/C([S-])=N/C(=C)ONC   Ea = 27.6 ± 0.7 kcal/mol  ([1,3] hydrogen shift)
  C=C=NC(=S)N=C.CNO   Ea = 32.8 ± 0.7 kcal/mol
  C=C=NC(S)N=C.CN=O   Ea = 65.6 ± 0.7 kcal/mol

* * *

**C/C=C(/C)NOC**
  C=O.CCC(C)=N   Ea = 30.2 ± 0.6 kcal/mol  (loss of formaldehyde)
  COC(C)C(C)=N   Ea = 41.5 ± 2.1 kcal/mol  ([1,3] shift of a group)
  CC/C(C)=N/OC   Ea = 57.5 ± 0.5 kcal/mol  ([1,3] hydrogen shift)
  C/C=C(/C)NCO   Ea = 73.8 ± 2.1 kcal/mol

* * *

**C#CC(C)(CC)C1(Cl)CC1**
  C=C.C=C=C(C)C1(Cl)CC1   Ea = 58.5 ± 0.7 kcal/mol  (loss of ethylene)
  C=C(Cl)CC=C=C(C)CC   Ea = 64.1 ± 0.8 kcal/mol
  C#C[C@](C)(CC)[C@@H](Cl)C=C   Ea = 74.5 ± 0.7 kcal/mol
  C#CC(C)(CC)/C(Cl)=C\C   Ea = 75.5 ± 2.1 kcal/mol
  C=C=C(C)CC.ClC1=CC1   Ea = 78.2 ± 0.7 kcal/mol

* * *

**CC1=NOC(=O)C1=O**
  CC#N.O=C=O.[C-]#[O+]   Ea = 23.2 ± 0.6 kcal/mol
  C/C(N=O)=C1\OC1=O   Ea = 66.5 ± 0.6 kcal/mol  ([1,5] shift of a group)
  C=C1NOC(=O)C1=O   Ea = 77.0 ± 0.6 kcal/mol  ([1,3] hydrogen shift)

* * *

**C=C([SiH3])C1=NCC(CC)S1**
  C=C([SiH2-])C1=[NH+]CC(CC)S1   Ea = 49.6 ± 0.7 kcal/mol  ([1,4] hydrogen shift)
  C=C([SiH3])/C(S)=N/C/C=C/C   Ea = 69.1 ± 0.7 kcal/mol
  CCC1CN=C(C(C)=[SiH2])S1   Ea = 71.5 ± 0.7 kcal/mol  ([1,3] hydrogen shift)
  C=C([SiH3])C(=S)/N=C\CCC   Ea = 72.5 ± 0.7 kcal/mol
  CCC(=S)CN=C=C(C)[SiH3]   Ea = 85.1 ± 0.7 kcal/mol

* * *

**CC(C=S)/C=C\N**
  C[C@H]1[C@@H](S)[C@H]1C=N   Ea = 19.2 ± 0.5 kcal/mol
  C[C@H]1[C@H](S)[C@@H]1C=N   Ea = 31.3 ± 0.5 kcal/mol
  C=C/C=C\N.C=S   Ea = 64.9 ± 0.5 kcal/mol